Easiest reactions found, calculated (gas phase, electronic energies; products apart; from a machine-learned potential)

O=C1SN=C=C1S

| product | reaction energy (eV) | barrier (eV) | kind |
|---|---|---|---|
| N#CC(=[SH+])C(=O)[S-] | -0.64 ± 0.09 | 0.28 ± 0.09 | ring opening |
| O=C1SN=CC1=S | -2.08 ± 0.09 | 1.36 ± 0.09 | [1,3] hydrogen shift |

CC(=N)C(=C(C)C)C(C)O

| product | reaction energy (eV) | barrier (eV) | kind |
|---|---|---|---|
| C=C(C)/C(=C(/C)N)C(C)O | 0.13 ± 0.03 | 1.43 ± 0.03 | [1,5] hydrogen shift |
| CC(=N)[C@]1(C(C)C)O[C@H]1C | 0.44 ± 0.03 | 3.29 ± 0.03 |  |
| C.C=C(C)/C(=C\O)C(C)=N | 0.85 ± 0.03 | 3.71 ± 0.03 | loss of methane |
| C.CC(=N)C(C=O)=C(C)C | 0.42 ± 0.03 | 3.93 ± 0.03 | loss of methane |